Computed reactant, transition state and product (electronic energies, gas phase; from a machine-learned potential, ±2 kJ/mol)

C=C1CC(C)=C=C(C=S)N1 → C=C1CC(C)=C2SC=C2N1 (ring closure (ring of 4))

Start (Å)
C 1.206 -1.870 -1.230
C 0.388 -0.893 -0.818
C -0.604 -1.061 0.314
C -0.353 0.107 1.261
C 0.069 -0.127 2.671
C -0.370 1.262 0.603
C -0.254 1.423 -0.753
C -0.827 2.494 -1.522
S -1.457 3.856 -0.887
N 0.369 0.369 -1.417
H 1.892 -1.726 -2.053
H 1.172 -2.839 -0.760
H -1.621 -1.028 -0.084
H -0.453 -2.026 0.792
H -0.731 -0.601 3.243
H 0.928 -0.802 2.698
H 0.338 0.806 3.157
H -0.840 2.339 -2.598
H 1.037 0.547 -2.149

Saddle point (Å), 30 kJ/mol above the start
C 1.336 -1.965 -1.236
C 0.512 -0.974 -0.877
C -0.422 -1.070 0.308
C -0.320 0.188 1.176
C -0.298 0.084 2.662
C -0.246 1.274 0.423
C -0.100 1.336 -0.969
C -0.738 2.453 -1.488
S -1.152 3.536 -0.272
N 0.436 0.227 -1.595
H 1.986 -1.879 -2.096
H 1.352 -2.886 -0.676
H -1.450 -1.194 -0.044
H -0.160 -1.955 0.887
H -1.213 -0.383 3.032
H 0.538 -0.536 2.988
H -0.204 1.067 3.117
H -1.047 2.567 -2.518
H 1.082 0.345 -2.357

Product (Å), -124 kJ/mol from the start
C 1.351 -2.033 -1.270
C 0.513 -1.062 -0.893
C -0.195 -1.098 0.445
C -0.423 0.248 1.101
C -0.761 0.290 2.552
C -0.370 1.288 0.277
C -0.092 1.216 -1.142
C -0.227 2.522 -1.460
S -0.614 3.060 0.231
N 0.180 0.005 -1.745
H 1.834 -2.024 -2.237
H 1.541 -2.869 -0.615
H -1.173 -1.576 0.312
H 0.378 -1.745 1.108
H -1.671 -0.282 2.747
H 0.036 -0.161 3.145
H -0.915 1.310 2.894
H -0.154 3.120 -2.351
H 0.653 0.020 -2.633

Changing bonds at start, saddle and product (Å; atoms numbered as listed): C6–S9 3.18, 2.53, 1.79


BrC1=CCC1 → BrCC1=CC1

Start (Å)
C 0.435 0.209 1.059
C -0.514 -0.641 0.655
C -0.426 -0.308 -0.810
C 0.689 0.693 -0.358
Br -1.610 -1.857 1.558
H 0.861 0.458 2.018
H -1.315 0.153 -1.236
H -0.086 -1.118 -1.451
H 1.677 0.468 -0.755
H 0.449 1.739 -0.541

Saddle point (Å), 335 kJ/mol above the start
C 0.658 0.414 1.121
C -0.217 -0.333 0.532
C -0.713 -0.603 -0.707
C 0.956 0.931 -0.240
Br -1.974 -2.118 1.039
H 1.011 0.585 2.120
H -1.575 -0.067 -1.076
H -0.288 -1.399 -1.301
H 1.795 0.528 -0.788
H 0.508 1.860 -0.562

Product (Å), 104 kJ/mol from the start
C 0.685 0.443 1.103
C 0.024 -0.028 0.100
C -0.991 -0.909 -0.481
C 1.050 1.022 -0.241
Br -1.866 -1.988 0.879
H 0.885 0.456 2.158
H -1.773 -0.341 -0.976
H -0.550 -1.604 -1.190
H 1.978 0.721 -0.717
H 0.719 2.025 -0.498

Changing bonds at start, saddle and product (Å; atoms numbered as listed): C2–Br5 1.87, 2.56, 2.83; C3–C4 1.56, 2.31, 2.82; C2–C4 2.06, 1.89, 1.51; C3–Br5 3.07, 2.63, 1.94